Easiest reactions found, calculated (gas phase, electronic energies; relative to separate molecules; products apart, ions in contact; closed-shell steps only; from a machine-learned potential)

N#CC(F)F
* FC1=NC1F, barrier 363 ± 1 kJ/mol, reaction energy 152 ± 2 kJ/mol
* FC=C=NF, barrier 438 ± 8 kJ/mol, reaction energy 322 ± 2 kJ/mol  ([1,3] shift of a group)
* FC1(F)[C]N1, barrier 444 ± 2 kJ/mol, reaction energy 260 ± 2 kJ/mol
* N=C=C(F)F, barrier 543 ± 8 kJ/mol, reaction energy 155 ± 2 kJ/mol  ([1,3] hydrogen shift)

* * *

O=C=CC=S.O[C@H]1O[C@@H]1Cl
* O/C(=C\C=S)O[C@H]1O[C@@H]1Cl, barrier 152 ± 3 kJ/mol, reaction energy -91 ± 3 kJ/mol  (addition)
* O=C1[C@@H](Cl)O[C@H](O)[C@@H]1C=S, barrier 169 ± 3 kJ/mol, reaction energy -170 ± 3 kJ/mol
* O=C(CC=S)O[C@H]1O[C@@H]1Cl, barrier 181 ± 3 kJ/mol, reaction energy -110 ± 3 kJ/mol  (addition)

* * *

C=NC(CO)SCN=O
* C/N=C/CO.O=NC=S, barrier 154 ± 3 kJ/mol, reaction energy 89 ± 9 kJ/mol
* C/N=C/SCN=O.C=O, barrier 219 ± 3 kJ/mol, reaction energy 64 ± 3 kJ/mol  (loss of formaldehyde)
* O=NCSC1COCN1, barrier 242 ± 3 kJ/mol, reaction energy -35 ± 3 kJ/mol
* C=NC(CO)S/C=N/O, barrier 254 ± 3 kJ/mol, reaction energy -63 ± 3 kJ/mol  ([1,3] hydrogen shift)
* C=NC(=C)SCN=O.O, barrier 261 ± 3 kJ/mol, reaction energy 43 ± 3 kJ/mol  (loss of water)
* C=NCSCN=O.C=O, barrier 404 ± 3 kJ/mol, reaction energy 90 ± 3 kJ/mol  (loss of formaldehyde)

* * *

COC([SiH3])(OC)C(C)C
* CO[SiH2]C(OC)C(C)C, barrier 154 ± 3 kJ/mol, reaction energy -150 ± 3 kJ/mol
* C=O.COC([SiH3])C(C)C, barrier 340 ± 3 kJ/mol, reaction energy 51 ± 3 kJ/mol  (loss of formaldehyde)

* * *

C=C(O)/C(CC)=C(\C)F
* C=C(F)/C(CC)=C(\C)O, barrier 163 ± 3 kJ/mol, reaction energy 4 ± 3 kJ/mol  ([1,5] hydrogen shift)
* C=C=C(CC)C(=C)F.O, barrier 306 ± 3 kJ/mol, reaction energy 121 ± 3 kJ/mol  (loss of water)
* C=C=C(CC)C(=C)O.F, barrier 322 ± 3 kJ/mol, reaction energy 103 ± 3 kJ/mol  (loss of hydrogen fluoride)

* * *

CNC(C)(Cl)CCBr
* C/[NH+]=C(\C)CCBr.[Cl-], barrier 67 ± 2 kJ/mol, reaction energy 24 ± 2 kJ/mol  (dissociation)
* C/[NH+]=C(/C)CCBr.[Cl-], barrier 82 ± 2 kJ/mol, reaction energy 27 ± 2 kJ/mol  (dissociation)
* CN/C(C)=C\CBr.Cl, barrier 84 ± 2 kJ/mol, reaction energy 73 ± 2 kJ/mol  (loss of hydrogen chloride)
* C=C(CCBr)NC.Cl, barrier 91 ± 2 kJ/mol, reaction energy 78 ± 2 kJ/mol  (loss of hydrogen chloride)
* CC(=N)CCBr.CCl, barrier 321 ± 2 kJ/mol, reaction energy 63 ± 2 kJ/mol  (loss of chloromethane)

* * *

N=CC(=O)SN.NP1[C@H]2C[C@H]21
* N=C[C@](O)(NP1[C@H]2C[C@H]21)SN, barrier 159 ± 3 kJ/mol, reaction energy 20 ± 3 kJ/mol  (addition)
* NSC(=O)[C@H](N)NP1[C@H]2C[C@H]21, barrier 198 ± 3 kJ/mol, reaction energy -51 ± 3 kJ/mol  (addition)
* NS/C(O)=C/N[C@H]1[C@H]2[C@@H]1P2N, barrier 280 ± 3 kJ/mol, reaction energy 8 ± 3 kJ/mol  (addition)

* * *

C/N=C/C=C1/CN1
* CN/C=C\C1=NC1, barrier 58 ± 2 kJ/mol, reaction energy -39 ± 2 kJ/mol  ([1,5] hydrogen shift)
* C=C1C=CN(C)N1, barrier 145 ± 9 kJ/mol, reaction energy -66 ± 2 kJ/mol  ([1,5] shift of a group)
* C=N/C=C\C1CN1, barrier 303 ± 2 kJ/mol, reaction energy -27 ± 2 kJ/mol  ([1,5] hydrogen shift)
* CN/C=C\C1=CN1, barrier 312 ± 2 kJ/mol, reaction energy 110 ± 2 kJ/mol  ([1,5] hydrogen shift)